Calculated reaction energies (gas phase, electronic energies; reactants and products apart; closed-shell steps only; from a machine-learned potential)

{"reactant": "CC/C(Br)=N/C", "reactions_kcal_mol": [{"product": "Br.CC=C=NC", "reaction_energy": 33.9, "error": 0.5, "type": "loss of hydrogen bromide"}, {"product": "C=C=NC.CBr", "reaction_energy": 37.6, "error": 0.4, "type": "loss of bromomethane"}]}
{"reactant": "NN1C=CC(=O)C1", "reactions_kcal_mol": [{"product": "N[N+]1=CCC([O-])=C1", "reaction_energy": 23.4, "error": 0.5, "type": "hydrogen shift"}, {"product": "N/N=C/C=C1\\CO1", "reaction_energy": 42.0, "error": 0.5, "type": "[1,5] shift of a group"}, {"product": "N.O=C1C=CN=C1", "reaction_energy": 3.1, "error": 0.5, "type": "loss of ammonia"}, {"product": "O=C1CC2NN2C1", "reaction_energy": 10.9, "error": 0.5}, {"product": "Nn1ccc(O)c1", "reaction_energy": 1.6, "error": 0.5, "type": "[1,3] hydrogen shift"}, {"product": "NN1C=C=C(O)C1", "reaction_energy": 54.2, "error": 0.5, "type": "[1,3] hydrogen shift"}, {"product": "N=[N+]1CC=C([O-])C1", "reaction_energy": 48.8, "error": 2.1, "type": "[1,3] hydrogen shift"}]}
{"reactant": "C/C=C(\\Cl)Br.O=C1C(F)=C1F", "reactions_kcal_mol": [{"product": "C[C@H]1OC2=C(F)[C@]2(F)[C@]1(Cl)Br", "reaction_energy": 3.9, "error": 0.8, "type": "[4+2] cycloaddition"}, {"product": "C=C[C@](Cl)(Br)[C@]1(F)C(=O)[C@H]1F", "reaction_energy": -16.7, "error": 0.8, "type": "addition"}, {"product": "C=CC(Cl)(Br)C1(O)C(F)=C1F", "reaction_energy": -3.5, "error": 0.8, "type": "addition"}, {"product": "C/C(=C(\\Cl)Br)C1(F)C(O)=C1F", "reaction_energy": -16.0, "error": 0.8, "type": "addition"}, {"product": "C=CC(Cl)(Br)OC1C(F)=C1F", "reaction_energy": 3.4, "error": 0.8, "type": "addition"}]}
{"reactant": "C=C(C)C(C)(F)CCl", "reactions_kcal_mol": [{"product": "C=C(C)C(=C)CCl.F", "reaction_energy": 13.0, "error": 0.6, "type": "loss of hydrogen fluoride"}, {"product": "C=C(C)/C(C)=C\\Cl.F", "reaction_energy": 14.6, "error": 0.6, "type": "loss of hydrogen fluoride"}, {"product": "C=C(C)CC(C)(F)Cl", "reaction_energy": -3.2, "error": 0.6}, {"product": "C=C(C)C(F)(Cl)CC", "reaction_energy": -1.2, "error": 0.6}, {"product": "CC1(C)CC1(F)CCl", "reaction_energy": 8.8, "error": 0.6}, {"product": "C=C(C)C(CF)CCl", "reaction_energy": 4.3, "error": 0.6}, {"product": "C.C=C(C)/C(F)=C/Cl", "reaction_energy": 21.1, "error": 0.6, "type": "loss of methane"}]}